Calculated reactions, lowest barriers found (gas phase, no zero-point energy; reactants and products apart; closed-shell steps only)

reaction, barrier, reaction energy (kJ/mol)
BC(=C)C1=CC1.CCC(Cl)C=N >> BC1=C2C[C@@H]2N[C@@H]([C@H](Cl)CC)C1  88 ± 4  -150 ± 4
BC(=C)C1=CC1.CCC(Cl)C=N >> BC(CN/C=C(\Cl)CC)C1=CC1  132 ± 4  -46 ± 4
BC(=C)C1=CC1.CCC(Cl)C=N >> BC(=C)C1([C@@H](N)[C@H](Cl)CC)C=C1  145 ± 4  -72 ± 4
CN1C=NCC1OCO >> C=O.CN1C=NCC1O  202 ± 3  64 ± 3
CN1C=NCC1OCO >> CN1[C]NCC1OCO  286 ± 3  92 ± 3
CN1C=NCC1OCO >> C/N=C/N=C\COCO  308 ± 3  91 ± 3
CN1C=NCC1OCO >> C.OCOC1C=NC=N1  354 ± 3  66 ± 3
CN1C=NCC1OCO >> C=NC/C(=N/C)OCO  387 ± 3  55 ± 3
CC1(O[SiH3])CCCC=N1 >> CC1=NC=CCC1.O[SiH3]  233 ± 3  66 ± 3
CC1(O[SiH3])CCCC=N1 >> CC1=CCCC=N1.O[SiH3]  257 ± 3  74 ± 3
CC1(O[SiH3])CCCC=N1 >> C=C1CCCC=N1.O[SiH3]  262 ± 3  78 ± 3
CC1(O[SiH3])CCCC=N1 >> C.[SiH3]OC1=NC=CCC1  291 ± 3  44 ± 3
CC1(O[SiH3])CCCC=N1 >> CC1=[N+]([SiH2]O)[CH-]CCC1  338 ± 3  48 ± 3
CC1(O[SiH3])CCCC=N1 >> C=CCC/N=C(\C)O[SiH3]  363 ± 9  59 ± 3
CC1(O[SiH3])CCCC=N1 >> [C-]#[N+]C(C)(CCC)O[SiH3]  390 ± 3  90 ± 3
CC1(O[SiH3])CCCC=N1 >> C=CCC/N=C(/C)O[SiH3]  394 ± 3  78 ± 3
CC1(O[SiH3])CCCC=N1 >> CC/C=C\N=C(/C)O[SiH3]  434 ± 3  38 ± 3
CC1=CNN=C=C1CCN >> C/C(C=N)=C(/C#N)CCN  19 ± 3  -228 ± 3
CC1=CNN=C=C1CCN >> Cc1cn[nH+][c-]c1CCN  221 ± 3  -90 ± 3